[R]CC#N with hydroxyborane (addition): calculated barriers against R (gas phase, electronic energies; relative to separate molecules; lowest routes found; ±2 kJ/mol)

R = ethyl: BO.CCCC#N → CCCC(=N)BO

| R | barrier (kJ/mol) | reaction energy (kJ/mol) |
|---|---|---|
| fluoromethyl | 171 | -63 |
| hydroxymethyl | 172 | -64 |
| ethyl | 173 | -59 |
| dimethylphosphino | 174 | -49 |
| cyclobutyl | 176 | -46 |